Calculated reactions (gas phase, electronic energies; relative to separate molecules; closed-shell steps only)

Reactions of C=C/C(C)=N/N1CNC1

| product | barrier (kJ/mol) | kind |
|---|---|---|
| C=C/C(C)=N/[N-]C[NH+]=C | 175 ± 9 | ring opening |

Reactions of C#[N+][O-].CC(=O)N[N+](=O)[O-]

| product | barrier (kJ/mol) | kind |
|---|---|---|
| CC(=O)/N=[N+](\[O-])O/C=N\O | 95 ± 3 | addition |

Reactions of C=CC(Br)(CO)C(=C)C

| product | barrier (kJ/mol) | kind |
|---|---|---|
| C=CC(Br)=C(C)C.C=O | 195 ± 3 | loss of formaldehyde |
| C=C(C)/C(Br)=C\C.C=O | 211 ± 3 | loss of formaldehyde |
| C=C1CCCC1(Br)CO | 287 ± 9 |  |
| C=C(C)[C@@]1(Br)CO[C@@H]1C | 298 ± 3 |  |
| C=C[C@@]1(Br)COC[C@H]1C | 325 ± 3 |  |
| C=CC(Br)C(=C)C.C=O | 396 ± 3 | loss of formaldehyde |

Reactions of C#N.NC(=O)COc1ccccc1

| product | barrier (kJ/mol) | kind |
|---|---|---|
| N=COC(=N)COc1ccccc1 | 140 ± 4 | addition |
| NC(=O)CO[C@]12C=C[C@H](C=C1)C=N2 | 190 ± 4 | [4+2] cycloaddition |
| N#CC1C=CCC(OCC(N)=O)=C1 | 247 ± 4 | addition |

Reactions of C=P.CC(=O)NS(C)=O

| product | barrier (kJ/mol) | kind |
|---|---|---|
| CPO[S+](C)/N=C(/C)[O-] | 71 ± 3 | addition |
| C/C([O-])=N/[S+](C)OCP | 132 ± 3 | addition |
| [CH2-][S+](NC(C)=O)OPC | 154 ± 3 | addition |
| CPN(C(C)=O)S(C)=O | 161 ± 3 | addition |
| C=PC(C)(O)NS(C)=O | 200 ± 3 | addition |
| [CH2-][S+](NC(C)=O)OCP | 212 ± 3 | addition |

Reactions of C=COC.NC(=O)CBr

| product | barrier (kJ/mol) | kind |
|---|---|---|
| COC(C)OC(=N)CBr | 141 ± 3 | addition |
| COCCOC(=N)CBr | 212 ± 3 | addition |

Reactions of CC(C)(C)/[O+]=C/CC(=O)O

| product | barrier (kJ/mol) | kind |
|---|---|---|
| CC(C)(C)[OH+]C1C=C(O)O1 | 280 ± 2 |  |

Reactions of C1NC[SiH2]1.NCC1=CC1

| product | barrier (kJ/mol) | kind |
|---|---|---|
| [CH]NC[SiH2]C1(CN)CC1 | 181 ± 3 |  |

Reactions of C1=CCC=C1.CC(=O)Nc1ccco1

| product | barrier (kJ/mol) | kind |
|---|---|---|
| CC(=O)/N=C1/OC=CC1C1CC=CC1 | 177 ± 4 | addition |

Reactions of C=[N+](C)[O-].CC(=O)Nc1ccc(N)cc1

| product | barrier (kJ/mol) | kind |
|---|---|---|
| C=NOC(C)(Nc1ccc(N)cc1)OC | 297 ± 4 |  |

Reactions of C=COC.CNC(C)=O

| product | barrier (kJ/mol) | kind |
|---|---|---|
| C/N=C(/C)OC(C)OC | 181 ± 3 | addition |
| CNC(CC(C)=O)OC | 215 ± 3 |  |
| COC(C)N(C)C(C)=O | 242 ± 3 | addition |
| CO[C@@H]1CCN[C@@]1(C)O | 256 ± 3 |  |
| C/N=C(/C)OCCOC | 261 ± 3 | addition |
| CNCC(OC)C(C)=O | 293 ± 3 |  |
| COCCN(C)C(C)=O | 294 ± 3 | addition |
| CNC(C)(O)/C=C\OC | 296 ± 3 | addition |

Reactions of CP(C)C.NC(=O)COC(F)(F)F

| product | barrier (kJ/mol) | kind |
|---|---|---|
| C.CP(C)C(OC(F)(F)F)C(N)=O | 386 ± 9 |  |
| CP(C)CC(F)(F)OCC(N)=O.F | 453 ± 4 |  |